Isomers, calculated energies in kcal/mol (gas phase, electronic energies; best shapes found)

ClC1(Br)C=NCC1  0.0
ClC1=C(Br)NCC1  5.8 ± 0.5
ClC1C[CH-][NH+]=C1Br  31.1 ± 0.5
C=[NH+][C-](Br)C(=C)Cl  40.9 ± 0.6

C#C/C(=C\C=O)[SiH2]F  0.0
C#C/C(=C/C=O)[SiH2]F  0.9 ± 0.6
C=C1C(C=O)=C1[SiH2]F  21.4 ± 0.6
C#CC(=C=CO)[SiH2]F  23.9 ± 0.6
C=C=C(C#CO)[SiH2]F  28.2 ± 0.6

CO[C@H]1CC=C[C@H]1C  0.0
C/C=C\C(C)=C\OC  12.6 ± 0.3
C=C(/C=C/C)COC  13.6 ± 0.3
C=C/C=C(/C)COC  14.6 ± 0.3
C=C(C)/C=C\COC  17.2 ± 0.3
COCC1(C)C=CC1  24.5 ± 0.3

C[C@H]1NC[C@H]([C@@H](C)N)N1  0.0
C[C@H]1NC[C@H](CCN)N1  5.2 ± 0.6
C/C=N/C[C@@H](N)[C@@H](C)N  6.9 ± 0.6
C/C=N/[C@H](CN)[C@@H](C)N  8.1 ± 0.6
C/C=N\[C@H](CN)[C@@H](C)N  9.9 ± 0.6
C=CNC[C@@H](N)[C@@H](C)N  10.2 ± 0.6

C[C@H]1C[C@@H](N)CC(=O)C1=S  0.0
CC(C)C(=S)C(=O)CC=N  14.0 ± 0.7
C[C@H]1C[C@@H]2C[C@@](O)(N2)C1=S  14.1 ± 0.7
C=C(O)C(=S)C(C)CC=N  17.9 ± 0.7
C=C(N)CC(C)C(S)=C=O  20.2 ± 0.7
C/C=C/C(N)CC(=O)C=S  23.1 ± 0.7
C[C@H]1[CH-][C@@H]([NH3+])CC(=O)C1=S  72.0 ± 0.7

C/C(C=O)=C(\F)N=O  0.0
CO/C=C1\ON=C1F  22.2 ± 0.6
COC#C/C(F)=N\O  28.3 ± 0.6
COC=C=C(F)N=O  42.3 ± 0.6

CC(=O)CC(O)CC=O  0.0
C[C@@]12C[C@H](O)C[C@@H](O1)O2  13.5 ± 0.4
C[C@@H]1O[C@](C)(CC=O)O1  19.4 ± 0.4
CC1(C)OC(CC=O)O1  19.7 ± 0.4

C[C@H]1C[C@@]1(C)C(=O)Cl  0.0
C/C=C\C(C)=C(/O)Cl  12.0 ± 0.6
C=CC/C(C)=C(\O)Cl  15.9 ± 0.6
C[C@H]1[C@@H]2[C@]1(C)[C@@]2(O)Cl  37.8 ± 0.6

CCC(Br)N=O  0.0
ON1CCC1Br  0.2 ± 0.4
[O-][NH+]1CCC1Br  20.6 ± 0.4

C/C(Br)=C1\OCC=C1Cl  0.0
C/C(Br)=C1/OCC=C1Cl  0.2 ± 0.6
C=C(Br)C1(Cl)C=CCO1  1.9 ± 0.6
C=C(Br)C1=C(Cl)CCO1  3.2 ± 0.6
C=C(Br)C(=O)C1(Cl)CC1  8.9 ± 0.6
ClC12CCOC1=C(Br)C2  19.0 ± 0.6
C=C(Br)[C-]1[O+]=CCC1Cl  39.0 ± 2.1
C=C(Br)[C-]1[OH+]CC=C1Cl  72.9 ± 0.6